Calculated reaction path (gas phase, electronic energies; from a machine-learned potential, ±0.5 kcal/mol)

C=C=C(C)C1[C@@H](C)C[C@@H]1C → C=CCC(C)/C=C(/C)C=C

Reactant (Å):
C 1.5 -0.6 -2.7
C 1.4 -0.4 -1.4
C 1.3 -0.2 -0.1
C 2.6 0.2 0.7
C 0.0 -0.3 0.7
C -0.6 1.1 1.2
C -0.3 2.3 0.3
C -2.0 0.4 0.9
C -1.3 -0.6 -0.1
C -1.7 -2.0 -0.1
H 1.3 0.2 -3.4
H 1.6 -1.6 -3.1
H 3.4 0.3 0.1
H 2.8 -0.6 1.4
H 2.4 1.1 1.3
H 0.2 -0.9 1.5
H -0.4 1.3 2.2
H -0.6 2.1 -0.7
H -1.0 3.1 0.6
H 0.7 2.6 0.4
H -2.8 1.0 0.4
H -2.4 -0.1 1.7
H -1.2 -0.2 -1.1
H -2.7 -2.1 -0.5
H -1.1 -2.6 -0.7
H -1.8 -2.5 0.9

Transition state (Å), 42.8 kcal/mol above it:
C 1.2 0.5 -2.6
C 1.1 0.4 -1.3
C 1.3 -0.3 -0.1
C 2.6 -0.3 0.5
C 0.2 -0.6 0.6
C -0.7 1.2 1.1
C -0.4 2.2 0.1
C -1.9 0.3 1.0
C -1.3 -0.7 0.1
C -1.8 -2.2 0.2
H 1.0 1.4 -3.2
H 1.5 -0.4 -3.2
H 3.4 -0.5 -0.2
H 2.7 -1.1 1.3
H 2.9 0.7 1.0
H 0.3 -1.0 1.6
H -0.3 1.4 2.1
H 0.5 1.5 -0.7
H -1.2 2.4 -0.6
H 0.2 3.0 0.4
H -2.8 0.8 0.5
H -2.2 -0.1 1.9
H -1.3 -0.4 -0.9
H -2.8 -2.2 -0.1
H -1.2 -2.9 -0.4
H -1.8 -2.5 1.3

Product (Å), at -13.6 kcal/mol:
C 2.6 0.3 -2.1
C 1.5 0.1 -1.5
C 1.3 -0.6 -0.2
C 2.6 -1.1 0.4
C 0.2 -0.8 0.4
C -1.1 1.8 1.2
C -1.7 3.0 1.0
C -1.9 0.5 1.0
C -1.2 -0.4 -0.0
C -2.1 -1.7 -0.2
H 2.6 0.8 -3.1
H 3.6 -0.1 -1.8
H 3.1 -1.8 -0.2
H 2.4 -1.6 1.4
H 3.3 -0.3 0.6
H 0.2 -1.3 1.4
H -0.1 1.7 1.5
H 0.5 0.5 -1.9
H -2.7 3.1 0.6
H -1.1 3.9 1.1
H -2.9 0.7 0.7
H -1.9 -0.0 2.0
H -1.2 0.1 -1.0
H -3.1 -1.4 -0.5
H -1.6 -2.3 -1.0
H -2.1 -2.2 0.7

Changing bonds at start, saddle and product (Å; atoms numbered as listed): C5–C6 1.56, 2.03, 3.02; C7–H18 1.09, 1.34, 4.44; C2–H18 3.19, 1.39, 1.08


C=CCO/C=C/[SiH3] → C=CCC([SiH3])C=O ([3,3] sigmatropic shift)

Reactant (Å):
C -2.7 -1.1 -0.3
C -2.0 -0.7 0.8
C -0.7 -1.4 1.2
O 0.3 -0.4 1.4
C 0.8 0.1 0.2
C 1.7 1.1 0.2
Si 2.3 1.8 -1.4
H -3.6 -0.6 -0.5
H -2.3 -1.8 -1.0
H -2.4 0.0 1.5
H -0.4 -2.1 0.5
H -0.8 -1.9 2.2
H 0.3 -0.3 -0.7
H 2.1 1.4 1.1
H 3.7 1.6 -1.6
H 1.5 1.1 -2.5
H 2.0 3.3 -1.5

Transition state (Å), 31.0 kcal/mol above it:
C -1.4 0.3 -0.1
C -1.5 -0.4 1.1
C -1.0 -1.7 1.3
O 0.9 -1.3 1.2
C 1.1 -0.7 0.1
C 0.9 0.6 -0.0
Si 1.3 1.5 -1.6
H -1.6 1.3 -0.2
H -1.3 -0.3 -1.0
H -1.7 0.2 2.0
H -1.0 -2.3 0.4
H -1.0 -2.1 2.2
H 1.3 -1.3 -0.8
H 0.7 1.2 0.9
H 2.5 2.4 -1.5
H 1.6 0.5 -2.7
H 0.2 2.3 -2.1

Product (Å), at -14.9 kcal/mol:
C -0.9 0.1 -0.2
C -1.5 -0.5 1.0
C -1.9 -1.8 1.0
O 2.5 -0.5 1.1
C 1.5 -0.5 0.3
C 0.6 0.6 0.1
Si 1.3 1.6 -1.4
H -1.5 1.0 -0.5
H -0.9 -0.5 -1.1
H -1.6 0.1 1.9
H -1.8 -2.4 0.1
H -2.3 -2.3 1.9
H 1.2 -1.5 -0.2
H 0.6 1.3 0.9
H 2.6 2.2 -1.0
H 1.4 0.7 -2.6
H 0.3 2.7 -1.7

Bond lengths, start to saddle to product (Å; atoms in order): C3–O4 1.43, 1.93, 4.50; C1–C6 4.91, 2.28, 1.54